Calculated reactions (gas phase, no zero-point energy; closed-shell steps only)

Start: NC(O)c1ccccc1
→ N.O=Cc1ccccc1: activation energy 40 ± 1 kcal/mol
→ N=Cc1ccccc1.O: activation energy 52 ± 1 kcal/mol
→ NC=O.c1ccccc1: activation energy 75 ± 1 kcal/mol
→ N[C@H]1O[C@@]12C=CC=CC2: activation energy 79 ± 1 kcal/mol
→ O[C@H]1N[C@]12C=CC=CC2: activation energy 84 ± 1 kcal/mol
→ N=CO.c1ccccc1: activation energy 92 ± 2 kcal/mol


Start: CP(C)C(Br)c1ccccc1
→ Br/C=C1/C=CC=CC1.C=PC: activation energy 70 ± 1 kcal/mol


Start: CCC(c1ccccc1)C(F)F
→ CC/C(=C\F)c1ccccc1.F: activation energy 68 ± 1 kcal/mol
→ CC/C(=C/F)c1ccccc1.F: activation energy 69 ± 1 kcal/mol


Start: C#CC(N)c1ccccc1
→ N[C@H]1C2=C[C@@H]3C=C[C@@]21C=C3: activation energy 65 ± 1 kcal/mol
→ C#C.N=Cc1ccccc1: activation energy 74 ± 1 kcal/mol
→ C#C/C(N)=C1/C=CC=CC1: activation energy 87 ± 1 kcal/mol
→ C=C1NC1c1ccccc1: activation energy 90 ± 2 kcal/mol


Start: c1ccc(COc2ccccc2)cc1
→ C=C1C=CC=C[C@H]1[C@H]1C=CC=CC1=O: activation energy 55 ± 1 kcal/mol
→ C1=C[C@H]2[C@H]3C=C[C@@H]4C(=C3)CO[C@]24C=C1: activation energy 75 ± 1 kcal/mol


Start: NCC(CC(=O)O)c1ccccc1
→ CC(CN)c1ccccc1.O=C=O: activation energy 81 ± 1 kcal/mol
→ NC[C@H]1CC(=O)O[C@@H]2C=CC=C[C@@H]12: activation energy 82 ± 1 kcal/mol
→ C=N.O=C(O)CCc1ccccc1: activation energy 106 ± 1 kcal/mol